Isomers by computed energy, kcal/mol (gas phase, electronic energies; best shapes found; machine-learned potential)

| isomer | energy |
|---|---|
| C=CC(N/C=C/B(O)O)[N+](=O)[O-] | 0.0 |
| O=NOC/C=C/N/C=C/B(O)O | 0.7 ± 0.8 |
| C=CC(N/C=C/B(O)O)ON=O | 3.2 ± 0.8 |
| C=C[C@@H]1N[C@@H]2ON1O[C@H]2B(O)O | 9.9 ± 0.8 |

---

| isomer | energy |
|---|---|
| CC(=O)C(C)(F)/C=C(/C)O | 0.0 |
| COC(C)/C(F)=C\C(C)=O | 19.0 ± 0.7 |
| CO/C(C)=C(F)/C=C(/C)O | 26.1 ± 0.7 |
| C=C(O)/C=C(\F)C(C)OC | 28.8 ± 0.7 |
| CO[C@@]1(C)C(F)=C[C@@]1(C)O | 36.6 ± 0.7 |

---

| isomer | energy |
|---|---|
| CN=C=CC(Br)CN | 0.0 |
| CN[C@@]12C[C@]1(Br)CN2 | 17.2 ± 0.6 |
| CNC1=CC1(Br)CN | 19.2 ± 0.6 |

---

| isomer | energy |
|---|---|
| O=C(O)C1C=NCCC1 | 0.0 |
| C[C@@H]1CN=C[C@@H]1C(=O)O | 0.3 ± 0.6 |
| C=CCN/C=C/C(=O)O | 16.2 ± 0.6 |
| C=CCC(C=N)C(=O)O | 17.0 ± 0.6 |

---

| isomer | energy |
|---|---|
| CC[C@@](C)(Br)[C@](C)(O)F | 0.0 |
| CC(O)(F)C(C)(C)CBr | 2.3 ± 0.6 |
| CC[C@](C)(F)[C@@](C)(O)Br | 7.2 ± 0.6 |

---

| isomer | energy |
|---|---|
| CC(=O)C1=CCOCCC1Cl | 0.0 |
| C=C(Cl)/C(=C\COC)C(C)=O | 19.5 ± 0.8 |
| COCC1CC(Cl)=C1C(C)=O | 19.6 ± 0.8 |
| C=C/C(C(C)=O)=C(/Cl)COC | 20.4 ± 0.8 |

---

| isomer | energy |
|---|---|
| CC1=C(S)C(P)CN1 | 0.0 |
| CNC1(C)S/C1=C/P | 20.2 ± 0.6 |
| CNC(C)(S)C#CP | 34.3 ± 0.6 |
| C[NH2+]C(C)([S-])C#CP | 51.2 ± 0.6 |

---

| isomer | energy |
|---|---|
| CC(F)C1=NN=CC1 | 0.0 |
| C=C(F)C1=NNCC1 | 5.9 ± 0.6 |
| C/C(F)=C1\CCN=N1 | 8.2 ± 0.6 |
| C[C@@]1(F)[C@H]2CC=NN21 | 18.6 ± 0.6 |
| C/C(F)=C1\CC=[NH+][N-]1 | 26.2 ± 0.6 |

---

| isomer | energy |
|---|---|
| O=C=C1[C@@H]2C[C@H]1C2=S | 0.0 |
| O=C1S[C@@]23[C@H]4C[C@@H]2[C@]143 | 0.1 ± 0.6 |
| [O+]#C[C@H]1[C@@H]2[C@@H]3[C@H]1[C@@]32[S-] | 41.8 ± 2.1 |

---

| isomer | energy |
|---|---|
| C[C@@H]1[C@@H](c2ccncc2)N=C[C@@H]1Cl | 0.0 |
| N=CC(Cl)C/C=C\c1ccncc1 | 15.9 ± 0.9 |
| C=CC(N/C=C/Cl)c1ccncc1 | 27.8 ± 0.9 |